Cc1ccc(C=C=O)cc1 with 5 partners: lowest computed barriers found (electronic energies, gas phase; reactants and products apart; ±0.7 kcal/mol)

| partner | products | barrier (kcal/mol) | reaction energy (kcal/mol) |
|---|---|---|---|
| methanol | CO/C(O)=C\c1ccc(C)cc1 | 28.8 | -13.6 |
| hydrogen fluoride | Cc1ccc(CC(=O)F)cc1 | 31.9 | -28.3 |
| hydrazoic acid | Cc1ccc(CC(=O)N=[N+]=[N-])cc1 | 26.8 | -32.2 |
| performic acid | CC1=CC2OC(=O)C=C2C=C1.O=CO | 21.1 | -62.8 |
| 1-methoxybutadiene | CO[C@@H]1C=CC[C@@H]2C(C=C=O)=CC=C(C)[C@@H]21 | 38.4 | -4.6 |